Dissociation, calculated barrier and reaction energy (gas phase, electronic energies; products in contact; machine-learned potential)

(barrier, reaction energy; kcal/mol)
CSC(=N)NC(Cl)CO>>CSC(=N)/[NH+]=C/CO.[Cl-]  27.7 ± 0.7  15.5 ± 0.6
COC(C)(C)NC(C)Cl>>C/C=[NH+]/C(C)(C)OC.[Cl-]  20.1 ± 0.6  6.5 ± 0.6
COOC(=C=N)N(N)SN>>C[O-].[NH+]#CC(=O)N(N)SN  6.5 ± 0.7  -9.9 ± 2.1
COC(C)(C)NC(C)Cl>>C/C=[NH+]\C(C)(C)OC.[Cl-]  27.1 ± 0.7  10.8 ± 0.6